Computed reactions, easiest found (electronic energies, gas phase; relative to the pair in contact; products in contact; from a machine-learned potential)

# CC(C)(C)C1CO1.[NH4+]
* C[C+](C)C(C)CO.N, activation energy 24.3 ± 0.6 kcal/mol   ΔE 10.1 ± 0.6 kcal/mol

---

# C[O-].O=CC1CO1
* CO.O=CC1[CH-]O1, activation energy 3.3 ± 0.3 kcal/mol   ΔE 1.9 ± 0.3 kcal/mol
* COCO/C=C/[O-], activation energy 16.2 ± 0.3 kcal/mol   ΔE -22.9 ± 0.3 kcal/mol

---

# COC(=O)C1CO1.O=[N+]=O
* COC(=O)C1CO[N+](=O)O1, activation energy 45.6 ± 0.7 kcal/mol   ΔE -7.0 ± 0.7 kcal/mol

---

# FC(F)(F)OC1CO1.[C-]#N
* N#CCC=O.[O-]C(F)(F)F, activation energy 10.1 ± 0.7 kcal/mol   ΔE -58.8 ± 0.7 kcal/mol
* N#CC(C[O-])OC(F)(F)F, activation energy 23.8 ± 0.7 kcal/mol   ΔE -13.0 ± 0.7 kcal/mol
* N#CC1CO1.[O-]C(F)(F)F, activation energy 28.9 ± 0.7 kcal/mol   ΔE -31.5 ± 0.7 kcal/mol
* C=COC(F)(F)F.N#C[O-], activation energy 44.8 ± 0.7 kcal/mol   ΔE -37.9 ± 0.7 kcal/mol
* N#CC(F)(F)OC1CO1.[F-], activation energy 58.5 ± 0.7 kcal/mol   ΔE 18.6 ± 0.7 kcal/mol